Calculated reactions, lowest barriers found (gas phase, electronic energies; reactants and products apart; closed-shell steps only)

reaction, reaction energy, barrier (kcal/mol)
CNS[C@H]1OCC[C@@H]1C >> CC(C=O)CC[NH+](C)[S-]  +9.1 ± 0.6  72.3 ± 0.6
CNS[C@H]1OCC[C@@H]1C >> C=C[C@H](C)[C@H](O)SNC  +9.8 ± 0.6  86.0 ± 0.7
CNS[C@H]1OCC[C@@H]1C >> CNC(C)CCOC=S  +1.3 ± 0.6  86.8 ± 0.7
O=BCN=C=O >> O=BOC1=NC1  +30.9 ± 0.4  60.9 ± 0.5
O=BCN=C=O >> N#COB1CO1  +32.4 ± 0.4  64.3 ± 0.5
O=BCN=C=O >> O=BC1NC1=O  +33.4 ± 0.4  86.2 ± 0.4
O=BCN=C=O >> O=[B-]=C[N+]#CO  +49.9 ± 0.4  92.6 ± 0.4
O=BCN=C=O >> O=BC1N=C1O  +40.1 ± 0.4  97.0 ± 0.5
O=BCN=C=O >> C=NB=O.[C-]#[O+]  +10.7 ± 0.4  107.7 ± 2.0
CC[SiH](P)[BH-]1[SH+][SiH]1C >> CC.C[SiH]1[SH+][BH-]1[SiH]=P  +26.8 ± 0.6  66.1 ± 0.6
CS/C(NN)=[NH+]/[B-]1(C)CCC1F >> C[SH+]/C(=N/N)N[B-]1(C)CCC1F  +44.1 ± 0.8  58.0 ± 0.9
CS/C(NN)=[NH+]/[B-]1(C)CCC1F >> C=C(F)[B-](C)(C)/[NH+]=C(\NN)SC  -5.3 ± 0.8  81.5 ± 2.2
N=C1COCN=C1Br >> Br.[C-]#[N+]COCC#N  +30.9 ± 0.6  62.2 ± 0.6
N=C1COCN=C1Br >> NC1=C(Br)N=COC1  -4.8 ± 0.6  68.1 ± 0.6
N=C1COCN=C1Br >> N=C1[C]N(Br)COC1  +56.3 ± 0.6  75.9 ± 2.1
N=C1COCN=C1Br >> C=NC(Br)C(=N)C=O  +9.6 ± 0.6  83.0 ± 0.6
N=C1COCN=C1Br >> NC1=COCN=C1Br  +1.1 ± 0.6  95.0 ± 0.6
N=C1COCN=C1Br >> COC/N=C(/Br)C#N  +14.1 ± 0.6  105.9 ± 0.6
NC1=NOC(=O)O1.S=C1C(Br)=NN2SN12 >> [NH2+]=c1oc(=O)on1C1(Br)N=NN([S-])C1=S  +4.2 ± 2.3  29.1 ± 1.1
NC1=NOC(=O)O1.S=C1C(Br)=NN2SN12 >> O=C1ON=C(NC2(S)C(Br)=NN3SN32)O1  -6.7 ± 1.1  35.7 ± 1.1
C=C(CBr)CPC >> C=C(C)CBr.C=P  +28.7 ± 0.5  44.3 ± 0.5
CCCC(C)(C)C(=S)N=O >> CCCC(C)(C)N([O-])C#[S+]  +7.2 ± 0.7  33.7 ± 0.7
CCCC(C)(C)C(=S)N=O >> CC1CC(C)(C)C(=S)[NH+]1[O-]  -8.3 ± 0.7  39.8 ± 0.7
CCCC(C)(C)C(=S)N=O >> CCC=C(C)C.O=NC=S  +27.7 ± 2.1  62.1 ± 0.7
C/N=C/[C@]1(O)C[C@@H]1C >> CCCC(O)=C=NC  +9.1 ± 0.6  56.8 ± 0.6
C/N=C/[C@]1(O)C[C@@H]1C >> C=CC/C(O)=C/NC  -1.6 ± 0.6  56.8 ± 0.6
C/N=C/[C@]1(O)C[C@@H]1C >> CN=C=C(O)C(C)C  +7.6 ± 0.6  56.9 ± 0.7
C/N=C/[C@]1(O)C[C@@H]1C >> C=N/C=C(\O)CCC  -12.8 ± 0.6  77.5 ± 0.6
C/N=C/[C@]1(O)C[C@@H]1C >> C/N=C/C(=O)C(C)C  -18.3 ± 0.6  78.5 ± 0.6
C/N=C/[C@]1(O)C[C@@H]1C >> C/N=C/C1=CC1C.O  +40.8 ± 0.6  79.0 ± 0.6
C=CC(=S)SC(N)Cl >> C=CC(=S)SC=N.Cl  +14.0 ± 0.6  24.6 ± 0.6
C=CC(=S)SC(N)Cl >> C=CC(=S)S.N=CCl  +16.9 ± 0.6  25.7 ± 0.6
C=CC(=S)SC(N)Cl >> C=C=C(S)SC(N)Cl  +21.6 ± 0.6  64.8 ± 0.6
O=C1C(F)=CC[SiH2]/C1=C1/NO1 >> O=c1[nH]oc2c1[SiH2]CC=C2F  -41.2 ± 0.8  4.9 ± 0.8
O=C1C(F)=CC[SiH2]/C1=C1/NO1 >> O=C1C(F)=CC[SiH2][C@]12[C@H]1ON12  +23.6 ± 0.8  70.9 ± 0.8
OC1(F)OC=C(C#CF)S1 >> F.O=c1occ(C#CF)s1  -8.1 ± 0.7  29.3 ± 0.7
OC1(F)OC=C(C#CF)S1 >> O=C(F)O/C=C(\S)C#CF  -3.4 ± 0.7  37.0 ± 0.7
OC1(F)OC=C(C#CF)S1 >> O=CC(C#CF)SC(=O)F  -5.2 ± 0.7  38.2 ± 0.7
OC1(F)OC=C(C#CF)S1 >> O=C(F)S/C(C#CF)=C\O  -5.6 ± 0.7  38.4 ± 0.7
OC1(F)OC=C(C#CF)S1 >> O=C(F)OCC(=S)C#CF  -5.0 ± 0.7  44.8 ± 0.7